Hydrogen transfer between molecules, calculated (gas phase, electronic energies; relative to separate molecules; products in contact; closed-shell steps only)

(barrier, reaction energy; kcal/mol)
C/C([O-])=C/[NH+]=N\C=O.CSC(O)Cl>>C/C(O)=C/N/N=C\[O-].C/[S+]=C(\O)Cl  56 ± 2  49 ± 2
C1=CP2CN2C1.C[C@@]12C[C@@H]1SN2>>C1=P2=[N+](CC1)C2.C[C@@]12C[C@@H]1S[N-]2  43 ± 2  38 ± 2
FN1CC1=S.O=NPC=S>>FN1CC1[S-].O=[N+]=PC=S  22 ± 2  -2 ± 2
C=C(Cl)N(C)S.O[C@@H]1C[C@H]1O>>C/C(Cl)=[N+](/C)S.[O-][C@@H]1C[C@H]1O  36 ± 1  33 ± 1
COCC(=O)O.[CH2-][S+](C)C>>CO/C=C(\[O-])O.C[S+](C)C  19 ± 1  4 ± 1
N/C(O)=N/CO.O=C1O/C1=C\S>>N/C(O)=[NH+]/CO.O=C1O/C1=C\[S-]  2 ± 1  -3 ± 1
C/C=C/N(O)S.S=C=CC(=S)Br>>CC/C=[N+](/O)S.S=C=C=C([S-])Br  20 ± 1  7 ± 1
C/C(=C/S)NO.NC1=CCC=C1>>C/C(=C/[S-])NO.[NH2+]=C1C=CCC1  6 ± 1  -3 ± 1
COCC(=O)O.[CH2-][S+](C)C>>COCC(=O)[O-].C[S+](C)C  -14 ± 1  -25 ± 1